Computed reactions and their energies (electronic energies, gas phase; products apart; from a machine-learned potential, ±3 kJ/mol)

C=CC[CH:2](C=[CH2:1])[S:3]/C=[CH:4]/C=O>>C=CC/[CH:2]=C/[CH2:1][CH:4](C=O)C=[S:3]
broken C2–S3; formed C1–C4
reaction energy 20 kJ/mol

C=C[CH:1]([S:2]/C=[CH:3]/C=O)[CH2:4]C=C>>C=C/[CH:1]=[CH:4]/C=C.O=C[CH2:3]C=[S:2]
broken C1–S2, C4–H5; formed C3–H5
reaction energy 86 kJ/mol

C=CC[CH:1](C=C)S/[CH:2]=C/C=[O:3]>>C=CC[C@:1]1(C=C)S[C@H:2]1/C=C\[OH:3]
broken C1–H4; formed C1–C2, O3–H4
reaction energy 15 kJ/mol

C=CC[CH:2](C=[CH2:1])S/[CH:3]=[CH:4]/C=O>>C=CC[C:2]1=C[CH2:1][CH:4](C=O)[CH2:3]S1
broken C2–H5; formed C1–C4, C3–H5
reaction energy -80 kJ/mol

C=CC[CH:2]([CH:1]=C)[S:3]/C=[CH:4]/C=O>>C=CC[CH:2]=[C:1]=C.O=C[CH2:4]C=[S:3]
broken C1–H5, C2–S3; formed C4–H5
reaction energy 170 kJ/mol

* * *

Fc1ccc([CH:2](C=[CH2:1])[S:3]C=[CH2:4])cc1>>Fc1ccc(/[CH:2]=C/[CH2:1][CH2:4]C=[S:3])cc1
broken C2–S3; formed C1–C4
reaction energy -24 kJ/mol

C=C[CH:1](c1ccc(F)c[cH:4]1)[S:2]C=[CH2:3]>>C=C/[CH:1]=C1/C=CC(F)=C[CH:4]1[CH2:3]C=[S:2]
broken C1–S2; formed C3–C4
reaction energy 91 kJ/mol

C=[CH:1][CH:2](c1ccc(F)cc1)[S:3]C=[CH2:4]>>C(=[S:3])[CH3:4].C=[C:1]=[CH:2]c1ccc(F)cc1
broken C1–H5, C2–S3; formed C4–H5
reaction energy 117 kJ/mol